Isomers, calculated energies in eV (gas phase, no zero-point energy; best shapes found; machine-learned potential, ±0.03 eV)

N#CCCOC(=N)CC(N)=O < N#CCCOC(=N)/C=C(/N)O < N#CCCOC(=N)CC(=N)O
0.00, 0.41, 0.58

O=C(O)C(=O)C1=CC1F < O=C1O[C@]1(O)C1=C[C@@H]1F < O=C1C2=C(F)[C@H]2O[C@@H]1O
0.00, 1.32, 1.71